Loss of water, calculated (electronic energies, gas phase; closed-shell steps only; machine-learned potential, ±0.6 kcal/mol)

(barrier; kcal/mol)
C[C@H](S)/C=C(/CO)S[C@H](O)S | CC(S)/C=C(/CO)SC=S.O | 44.7
CNC(Cl)(CCO)PO | CNC1(Cl)CCOP1.O | 46.4
CCN(C)C(O)(P)CC | C/C=C(\P)N(C)CC.O | 47.9
C=C(F)C(N)(O)O | C=C(F)C(=N)O.O | 52.3
CC1=C(S)OCSC1(C)O | CC1=C(C)C(=S)OCS1.O | 55.1
C=C(C(C)=S)C(N)O | C=C(C=N)C(C)=S.O | 55.1
ON1CON2CC12 | C1=NC2CN2O1.O | 56.5
CC/C=C/N(C)C(C)(C)O | C=C(C)N(C)/C=C/CC.O | 57.5
CN(O)C(C)(C)C(N)CO | C=NC(C)(C)C(N)CO.O | 57.9
CC1(O)CCNC=C1N | CC1=CCNC=C1N.O | 63.6
OCCc1ccon1 | C=Cc1ccon1.O | 65.9
C[C@H](O)[C@]1(C)COC(=S)C1 | C=CC1(C)COC(=S)C1.O | 70.2
CCC(O)(CC)C(C)N | CCC(CC)=C(C)N.O | 70.8
CC[C@H](N)C(=O)[C@@H](C)O | C=CC(=O)C(N)CC.O | 71.7
COC(=N)N(O)[SiH3] | COC(=N)N=[SiH2].O | 73.1